Calculated reactions, lowest barriers found (electronic energies, gas phase; products apart; from a machine-learned potential, ±2 kJ/mol)

product, barrier, reaction energy (kJ/mol)

**C=C=C(CN)/N=C/S**
C=C=C(CN)NC=S	124	-42  ([1,3] hydrogen shift)
CC#CCN.N#CS	196	25
CC1=C(CN)N1C=S	228	124